Computed reactions and their energies (electronic energies, gas phase; reactants and products apart; closed-shell steps only; machine-learned potential, ±0.5 kcal/mol)

{
  "reactant": "CP(C)C.N#CC/C=C/O",
  "reactions_kcal_mol": [
    {
      "product": "C.CP(C)O/C=C/CC#N",
      "reaction_energy": -10.4
    }
  ]
}

* * *

{
  "reactant": "CC1(C(=O)Br)CCC1",
  "reactions_kcal_mol": [
    {
      "product": "Br.CC1=CCC1.[C-]#[O+]",
      "reaction_energy": 35.1
    },
    {
      "product": "C=C.C=C(C)C(=O)Br",
      "reaction_energy": 23.1,
      "type": "retro-[2+2] cycloaddition"
    },
    {
      "product": "CC(=C=O)CCCBr",
      "reaction_energy": 9.3
    },
    {
      "product": "CC1=CCC1.O[C]Br",
      "reaction_energy": 82.4
    },
    {
      "product": "CBr.O=C=C1CCC1",
      "reaction_energy": 41.7,
      "type": "loss of bromomethane"
    }
  ]
}

* * *

{
  "reactant": "BC.O/C=C/S",
  "reactions_kcal_mol": [
    {
      "product": "C[BH-]1[SH+]C1CO",
      "reaction_energy": -36.7
    },
    {
      "product": "CB/C(S)=C\\O.[H][H]",
      "reaction_energy": -5.5
    },
    {
      "product": "B[C@H](S)[C@H](C)O",
      "reaction_energy": -20.7
    },
    {
      "product": "B/C(S)=C\\O.C",
      "reaction_energy": -12.5
    },
    {
      "product": "B[C@H](O)[C@H](C)S",
      "reaction_energy": -16.9
    }
  ]
}

* * *

{
  "reactant": "C#CCCOC(C)C(C)(C)C",
  "reactions_kcal_mol": [
    {
      "product": "C#CCCCC(C)(C)C(C)O",
      "reaction_energy": -6.4
    }
  ]
}